[4+2] cycloaddition, calculated (gas phase, electronic energies; relative to separate molecules; ±0.8 kcal/mol)

reaction energy, barrier in kcal/mol
CCC(=N)N=N.S=CC1=CNC1>>CCC1=NNSC(C2=CNC2)N1  -26.0  15.3
C=CC(=S)C=S.C=NC(=O)CC>>C=CC1(C=S)CN=C(CC)OS1  -13.0  18.2
C=CC(=S)C=S.C=NC(=O)CC>>C=CC(=S)C1CN=C(CC)OS1  -18.2  18.6
C=CC(=O)PF.FC1=CCN1>>FPC1=CC[C@@H]2CN[C@]2(F)O1  -45.6  18.7
C#CCC1=CC1.O=Nc1cnsc1>>C#CC[C@@]12C[C@@H]1[C@H]1N=[S+][CH-]C1=NO2  -30.8  19.2
CC1=CN=NC1.NC#CC=S>>C[C@@]12CN=N[C@@H]1C(N)=C=CS2  -23.4  20.2
C=C1OC=C1C.CC1=C(P)C1C>>CC1=C2C[C@@]3(C)[C@H](C)[C@@]3(P)[C@@H]1O2  -24.1  21.0
C=C(C=S)SC.CC(=O)C(C)C>>CSC1=CSOC(C)(C(C)C)C1  -10.7  27.5
C=C(F)C12[CH-][S+]1O2.CC(=N)C(P)S>>CC1(C(P)S)NC[C-](F)C23O[S+]2C13  -16.3  28.6
C=C(N)C1=NC1.CSSC=N>>CSSC1NCC(N)=C2CN21  -9.8  29.1